Calculated reactions, lowest barriers found (electronic energies, gas phase; products apart)

C=C1CCC(F)/C1=C\N

| product | barrier (kcal/mol) | reaction energy (kcal/mol) |
|---|---|---|
| C=C1CCC=C1C=N.F | 26.6 ± 0.6 | 11.9 ± 0.6 |
| N[C@@H]1CC2=C1[C@H](F)CC2 | 46.8 ± 0.6 | 24.7 ± 0.6 |
| C=C1CC[C@@H](F)[C@H]1C=N | 64.0 ± 0.6 | 3.4 ± 0.6 |
| CC(=C=CN)C/C=C\F | 104.9 ± 2.1 | 36.3 ± 0.6 |
| C=C=C(CN)C(F)C=C | 105.3 ± 2.1 | 40.5 ± 0.6 |